Calculated reaction energies (electronic energies, gas phase; products apart; machine-learned potential, ±1.8 kJ/mol)

reactant: CCC(C=[CH2:1])=[S:2]
product: CCC1=C[CH2:1][S:2]1
bonds: formed C1–S2
reaction energy: 14 kJ/mol

reactant: CC[C:3]([CH:2]=[CH2:1])=[S:4]
product: CC[C@:3]12[CH2:1][C@H:2]1[S:4]2
bonds: formed C1–C3, C2–S4
reaction energy: 107 kJ/mol

reactant: C=CC(=[S:1])[CH2:2]C
product: C=C/C([SH:1])=[CH:2]/C
bonds: broken C2–H3; formed S1–H3
reaction energy: 7 kJ/mol

reactant: C=[CH:1]C(CC)=[S:2]
product: C=[C:1]=C(CC)[SH:2]
bonds: broken C1–H3; formed S2–H3
reaction energy: 73 kJ/mol

reactant: C=C[C:1](=S)[CH2:2][CH3:3]
product: C=C[CH:1]=S.[CH2:2]=[CH2:3]
bonds: broken C1–C2, C3–H4; formed C1–H4
reaction energy: 122 kJ/mol